Lowest calculated barriers found (electronic energies, gas phase; machine-learned potential)

Reactant: CC1=C(C)C(=O)C(C)(N)O1
Product: CC(=N)C(=O)C(C)C(C)=O
Reaction energy: 8.8 ± 0.7 kcal/mol
Barrier: 44.6 ± 0.7 kcal/mol

Reactant: CC1=C(C)C(=O)C(C)(N)O1
Product: CC(=N)C(=O)/C(C)=C(/C)O
Reaction energy: 12.8 ± 0.7 kcal/mol
Barrier: 51.9 ± 0.7 kcal/mol

Reactant: CC1=C(C)C(=O)C(C)(N)O1
Product: C=C(N)C(=O)C(C)C(C)=O
Reaction energy: 11.7 ± 0.7 kcal/mol
Barrier: 62.4 ± 0.7 kcal/mol

Reactant: CC1=C(C)C(=O)C(C)(N)O1
Product: C=C(N)O/C(C)=C(/C)C=O
Reaction energy: 31.7 ± 0.7 kcal/mol
Barrier: 92.6 ± 2.1 kcal/mol